Easiest reactions found, calculated (electronic energies, gas phase; reactants and products apart; closed-shell steps only)

From CCC1=CC(=S)CCC1
* CCC1=CCCC(S)=C1, activation energy 66 ± 1 kcal/mol, ΔE = 7 ± 1 kcal/mol
* C=CC/C(=C\C=S)CC, activation energy 74 ± 2 kcal/mol, ΔE = 28 ± 1 kcal/mol
* C=C.C=C(C=C=S)CC, activation energy 80 ± 1 kcal/mol, ΔE = 55 ± 1 kcal/mol
* C=C(CC)CCC=C=S, activation energy 81 ± 1 kcal/mol, ΔE = 34 ± 1 kcal/mol
* SC1=CC2(CCC1)CC2, activation energy 83 ± 1 kcal/mol, ΔE = 15 ± 1 kcal/mol
* CCC1=C[C@]2(S)C[C@@H]2C1, activation energy 90 ± 2 kcal/mol, ΔE = 19 ± 1 kcal/mol


From CC(C)=C(F)C(S)/C=C\O
* C=CO.CC(C)=C(F)C=S, activation energy 54 ± 2 kcal/mol, ΔE = 21 ± 1 kcal/mol


From O=C1ON=C1Cl
* O=C=C(Cl)N=O, activation energy 22 ± 1 kcal/mol, ΔE = 16 ± 1 kcal/mol
* N#CCl.O=C=O, activation energy 25 ± 2 kcal/mol, ΔE = -64 ± 1 kcal/mol


From CNC(C)(CN(C)C)NO
* C/C(=C\N(C)C)NO.CN, activation energy 67 ± 1 kcal/mol, ΔE = 19 ± 1 kcal/mol
* C/N=C(/C)CN(C)C.NO, activation energy 94 ± 1 kcal/mol, ΔE = 16 ± 1 kcal/mol
* CN(C)C.CN/C(C)=N/O, activation energy 98 ± 1 kcal/mol, ΔE = 3 ± 1 kcal/mol


From CC1NOC1(F)F
* CC=N.O=C(F)F, activation energy 43 ± 2 kcal/mol, ΔE = -35 ± 1 kcal/mol
* CNC(F)C(=O)F, activation energy 60 ± 2 kcal/mol, ΔE = -44 ± 1 kcal/mol
* CC1=C(F)ON1.F, activation energy 73 ± 1 kcal/mol, ΔE = 36 ± 1 kcal/mol
* C[C@H](F)[C@]1(F)NO1, activation energy 87 ± 1 kcal/mol, ΔE = 6 ± 1 kcal/mol


From CC[C@](C)(CF)[C@@H](O)SC
* CCC(C)(C=O)CF.CS, activation energy 50 ± 1 kcal/mol, ΔE = 12 ± 1 kcal/mol


From COOC(=S)S.O/N=C(\Cl)N=S
* COOC(=S)SS/N=C(/Cl)NO, activation energy 1 ± 2 kcal/mol, ΔE = -35 ± 2 kcal/mol


From C[C@H](NN)O[C@@H](O)S
* CC(NN)OC=O.S, activation energy 28 ± 1 kcal/mol, ΔE = -4 ± 1 kcal/mol
* CC(O)NN.OC=S, activation energy 32 ± 1 kcal/mol, ΔE = 6 ± 1 kcal/mol
* CC(NN)OC=S.O, activation energy 33 ± 1 kcal/mol, ΔE = 8 ± 1 kcal/mol
* CC(O)NN.O=CS, activation energy 43 ± 1 kcal/mol, ΔE = 5 ± 1 kcal/mol